Calculated reactions, lowest barriers found (electronic energies, gas phase; products apart; closed-shell steps only; machine-learned potential, ±0.6 kcal/mol)

reactant: CC(=N)c1ccncc1
product: C=C(N)c1ccncc1
reaction energy: 3.2 kcal/mol
barrier: 66.8 kcal/mol

reactant: CC(=N)c1ccncc1
product: C.N#Cc1ccncc1
reaction energy: 7.2 kcal/mol
barrier: 102.4 kcal/mol

reactant: CC(=N)c1ccncc1
product: CC(=N)C1=C=CN=CC1
reaction energy: 74.3 kcal/mol
barrier: 112.0 kcal/mol